Lowest calculated barriers found (electronic energies, gas phase; products apart)

CB(N=N)C(C)CO

| product | reaction energy (kcal/mol) | barrier (kcal/mol) | kind |
|---|---|---|---|
| CBC(C)CO.N#N | -28 ± 1 | 23 ± 1 | loss of nitrogen |

CC1CN(CCl)C1=O

| product | reaction energy (kcal/mol) | barrier (kcal/mol) | kind |
|---|---|---|---|
| C=NCC(C)C(=O)Cl | +6 ± 1 | 39 ± 1 |  |
| C=CC.O=C=NCCl | +18 ± 1 | 57 ± 1 | retro-[2+2] cycloaddition |
| C=NC(=O)C(C)CCl | +5 ± 1 | 74 ± 1 |  |
| CC(C=O)C/N=C\Cl | +12 ± 1 | 76 ± 1 |  |
| CC(=C=O)CNCCl | +17 ± 1 | 83 ± 1 |  |
| CC(C=O)/C=N/CCl | +16 ± 1 | 88 ± 2 |  |
| CC1=C(O)N(CCl)C1 | +30 ± 1 | 89 ± 1 | [1,3] hydrogen shift |